[2+2] cycloaddition: 4 computed examples (gas phase, no zero-point energy; relative to separate molecules; machine-learned potential, ±0.8 kcal/mol)

barrier, reaction energy in kcal/mol
C=C(P)C#CBr.O=C=C(F)Br → C=C(P)C1=C(Br)C(=O)C1(F)Br: 9.9, -69.8
C#CSCPO.O=C=C1CS1 → O=C1C=C(SCPO)C12CS2: 11.3, -60.8
CBC/C=C/C.CC1OC1=C=O → CBC[C@H]1[C@H](C)C(=O)[C@@]12O[C@H]2C: 11.1, -50.4
C=C(P)C#CBr.O=C=C(F)Br → O=C1C[C@](P)(C#CBr)[C@@]1(F)Br: 5.7, -41.7